Computed reactions and barriers (gas phase, electronic energies; products apart; machine-learned potential, ±1.8 kJ/mol)

reactant: C=C[C:1](Cl)([OH:2])[Cl:3]
product: C=C[C:1](Cl)=[O:2].[ClH:3]
bonds: broken C1-Cl3, O2-H4; formed Cl3-H4
barrier: 130 kJ/mol
reaction energy: -12 kJ/mol

reactant: O[C:2](Cl)(C=[CH2:1])[Cl:3]
product: O/[C:2](Cl)=C/[CH2:1][Cl:3]
bonds: broken C2-Cl3; formed C1-Cl3
barrier: 182 kJ/mol
reaction energy: -8 kJ/mol

reactant: O[C:3](Cl)([CH:2]=[CH2:1])[Cl:4]
product: O[C@:3]1(Cl)[CH2:1][C@@H:2]1[Cl:4]
bonds: broken C3-Cl4; formed C1-C3, C2-Cl4
barrier: 227 kJ/mol
reaction energy: 41 kJ/mol

reactant: C=[CH:1][C:2](O)(Cl)[Cl:3]
product: C=[C:1]=[C:2](O)Cl.[ClH:3]
bonds: broken C1-H4, C2-Cl3; formed Cl3-H4
barrier: 231 kJ/mol
reaction energy: 141 kJ/mol

reactant: ClC(Cl)([CH:2]=[CH2:1])[OH:3]
product: ClC1(Cl)[CH:2]([CH3:1])[O:3]1
bonds: broken O3-H4; formed C1-H4, C2-O3
barrier: 282 kJ/mol
reaction energy: 49 kJ/mol